Computed reactions, easiest found (electronic energies, gas phase; relative to separate molecules; machine-learned potential, ±5 kJ/mol)

reaction, barrier, reaction energy (kJ/mol)
Clc1ccc(C2=CC2)cc1.Nc1ccccc1 -> NC1=C[C@@H]2C=C[C@H]1[C@]1(c3ccc(Cl)cc3)C[C@H]21 | 97 | -75